Calculated reactions, lowest barriers found (electronic energies, gas phase; relative to separate molecules; products apart, ions in contact; ±0.8 kcal/mol)

Reactions of C/N=C/C(=O)O.c1c[nH]cn1
  CN1[C@H]2N=C[C@H](N2)[C@@H]1C(=O)O   ΔE = +5.1 kcal/mol; barrier 26.7 kcal/mol
  CN[C@H](C(=O)O)[C@@H]1C=NC=N1   ΔE = -1.5 kcal/mol; barrier 31.4 kcal/mol
  C=N/C=C(/[O-])O.c1c[nH+]c[nH]1   ΔE = +32.3 kcal/mol; barrier 36.1 kcal/mol
  C/N=C(/C(=O)O)C1N=CCN1   ΔE = +8.8 kcal/mol; barrier 61.9 kcal/mol


Reactions of C/C=N/C.C=CC(=C)C
  CC1=CCC(C)N(C)C1   ΔE = -30.8 kcal/mol; barrier 26.3 kcal/mol
  C=N[C@H](C)[C@@H](C)C(=C)C   ΔE = -17.9 kcal/mol; barrier 33.8 kcal/mol
  C=NC(C)CCC(=C)C   ΔE = -19.1 kcal/mol; barrier 34.2 kcal/mol


Reactions of C/N=C/C(F)(F)F.C=CC(=C)C
  CC1=CCN(C)C(C(F)(F)F)C1   ΔE = -35.7 kcal/mol; barrier 23.6 kcal/mol
  C=CC(=C)C.C=NCC(F)(F)F   ΔE = -1.4 kcal/mol; barrier 72.9 kcal/mol